Lowest calculated barriers found (electronic energies, gas phase; reactants and products apart; closed-shell steps only; machine-learned potential)

product, barrier, reaction energy (kcal/mol)

From C=NC/C=N\O.N=C1C=NC1=O
C=NC/C=N\OC(=O)C(=N)C=N	43.3 ± 0.8	-32.6 ± 0.8

* * *

From COC(O)O[SiH2]S
CO[SiH2]S.O=CO	23.0 ± 0.5	2.0 ± 0.5
COC=O.O[SiH2]S	26.1 ± 0.5	-0.9 ± 0.5
COC(O)[OH+][SiH2][S-]	42.3 ± 0.5	30.0 ± 0.5
CO.O=CO[SiH2]S	45.8 ± 0.5	4.9 ± 0.5

* * *

From CCC(C)(C)N(C)CO
C=O.CCC(C)(C)NC	36.7 ± 0.6	16.4 ± 0.6
C=C(C)N(C)CO.CC	107.2 ± 0.6	15.6 ± 0.6

* * *

From C[C@@]1(C(N)=O)C=N[C@@H]1Cl
C/C(=C/N=C/Cl)C(N)=O	26.5 ± 0.7	-12.4 ± 0.6
C[C@@]1(C(=N)O)C=N[C@@H]1Cl	47.1 ± 0.6	12.7 ± 0.6
CC1=CNC1Cl.N=C=O	53.6 ± 0.6	21.8 ± 0.6
C#N.C/C(=C/Cl)C(N)=O	69.0 ± 0.7	0.0 ± 0.6

* * *

From C=C[C@@H]1CC[C@H](CO)O[C@@H]1C
C=C[C@H](CC/C=C/O)[C@@H](C)O	76.5 ± 0.4	15.2 ± 0.4
C=C[C@H](C/C=C/CO)[C@@H](C)O	85.5 ± 0.5	17.6 ± 0.4
C=C[C@@H]1CCCO[C@@H]1C.C=O	105.8 ± 0.4	23.9 ± 0.4

* * *

From C[SiH2]C(=O)Br.NCCC(=S)S
C[SiH2]C(O)(Br)SC(=S)CCN	11.2 ± 0.8	-6.6 ± 0.8
C/[SiH]=C(/Br)OC(S)(S)CCN	47.4 ± 0.8	36.0 ± 0.8

* * *

From C[C@@]1([C@@H](Cl)Br)OCNC1=O
C[C@@]1([C@@H](Cl)Br)OCN=C1O	54.3 ± 0.7	9.3 ± 0.7
C=NC(=O)[C@@](C)(O)[C@@H](Cl)Br	79.1 ± 0.7	17.8 ± 0.7
C[C@H](OCN=C=O)[C@@H](Cl)Br	96.0 ± 0.7	12.2 ± 0.7

* * *

From C=[N+]([O-])CC(C)=O
CC12CN(CO1)O2	42.8 ± 0.5	13.8 ± 0.5
C=C([O-])C[N+](C)=O	54.9 ± 2.1	39.2 ± 2.1
C=NOC1(C)CO1	64.7 ± 0.5	16.1 ± 0.5
C/C([O-])=C/[N+](C)=O	69.5 ± 0.5	-4.6 ± 0.5